Calculated reactions (electronic energies, gas phase; relative to separate molecules; from a machine-learned potential, ±0.5 kcal/mol)

C(C=[CH2:4])=[CH2:3].O=C(CC1CC1)[CH:2]=[CH2:1]>>O=C(CC1CC1)[CH:2]1[CH2:1][CH2:3]C=C[CH2:4]1
formed C1–C3, C2–C4
barrier 16.5 kcal/mol   reaction energy -42.9 kcal/mol